Substituent effects on [R][SiH2]Cl with boron trifluoride, calculated (gas phase, electronic energies; reactants and products apart; lowest routes found; from a machine-learned potential, ±0.6 kcal/mol)

R = cyano: FB(F)F.N#C[SiH2]Cl → FBF.N#C[SiH](F)Cl

| R | barrier relative to R = H (kcal/mol) | reaction energy (kcal/mol) |
|---|---|---|
| methoxymethyl | -0.8 | -1.6 |
| phenoxy | -0.4 | -5.2 |
| H | 0.0 | -1.8 |
| 4-fluorophenyl | 0.1 | -2.8 |
| cyanomethyl | 0.3 | -2.5 |
| 4-(trifluoromethyl)phenyl | 0.6 | -2.6 |
| propynyl | 1.7 | -2.9 |
| cyano | 3.4 | -1.0 |
(R = H: 24.7 kcal/mol)